Isomers by computed energy, kJ/mol (electronic energies, gas phase; best shapes found)

| isomer | energy |
|---|---|
| COC1=CCOCC1=S | 0 |
| C=C=C(OC)C(=S)CO | 100 ± 3 |
| C=C/C([O+]=C)=C(/[S-])CO | 194 ± 9 |